Calculated reaction path (gas phase, electronic energies; machine-learned potential, ±0.7 kcal/mol)

CC/C=C(/CN)CNC → C=C(CN)CCC.C=N

Start (Å)
C 3.1 -0.1 -0.6
C 1.8 -0.9 -0.2
C 0.7 -0.3 -1.0
C -0.4 0.3 -0.4
C -1.5 0.8 -1.3
N -1.6 2.3 -1.2
C -0.6 0.5 1.1
N -1.7 -0.4 1.5
C -1.3 -1.7 1.7
H 3.0 0.9 -0.2
H 3.3 -0.1 -1.6
H 4.0 -0.6 -0.1
H 2.0 -1.9 -0.6
H 1.7 -0.9 0.8
H 0.7 -0.3 -2.0
H -1.4 0.5 -2.3
H -2.5 0.5 -0.9
H -0.8 2.7 -1.7
H -2.4 2.7 -1.7
H 0.3 0.4 1.6
H -1.0 1.5 1.2
H -2.1 -0.0 2.4
H -2.1 -2.3 2.1
H -0.4 -1.8 2.4
H -1.0 -2.2 0.7

Saddle point (Å), 56.0 kcal/mol above the start
C 2.9 -0.2 0.0
C 1.6 -1.0 0.4
C 0.5 -0.6 -0.5
C -0.3 0.5 -0.4
C -1.2 0.9 -1.5
N -1.5 2.3 -1.5
C -0.6 1.0 0.9
N -1.7 -0.5 1.6
C -1.5 -1.7 1.0
H 2.7 0.9 0.1
H 3.2 -0.4 -1.0
H 3.7 -0.5 0.7
H 1.8 -2.1 0.3
H 1.4 -0.8 1.5
H 0.6 -1.0 -1.5
H -0.8 0.5 -2.4
H -2.2 0.4 -1.3
H -0.6 2.8 -1.8
H -2.1 2.6 -2.2
H 0.2 0.9 1.7
H -1.3 1.8 1.0
H -1.2 -0.5 2.5
H -1.0 -2.5 1.5
H -0.5 -1.4 0.1
H -2.2 -2.0 0.3

Product (Å), 11.4 kcal/mol from the start
C 3.1 -0.7 -0.1
C 1.8 -1.5 0.1
C 0.7 -0.9 -0.7
C 0.1 0.4 -0.3
C -0.9 0.9 -1.3
N -1.6 2.1 -0.8
C 0.3 1.0 0.9
N -3.3 -0.2 0.7
C -2.8 -0.8 1.6
H 3.0 0.3 0.2
H 3.4 -0.7 -1.1
H 3.9 -1.1 0.5
H 2.0 -2.5 -0.2
H 1.6 -1.5 1.2
H 1.0 -0.9 -1.8
H -0.4 1.1 -2.2
H -1.6 0.2 -1.5
H -1.0 2.9 -0.7
H -2.3 2.4 -1.4
H 1.1 0.5 1.6
H -0.2 1.9 1.2
H -2.8 0.7 0.5
H -1.9 -0.5 2.2
H -0.1 -1.7 -0.7
H -3.2 -1.8 1.8

Changing bonds at start, saddle and product (Å; atoms numbered as listed): C7–N8 1.46, 2.03, 3.83; C9–H24 1.10, 1.37, 3.60; C3–H24 3.84, 1.37, 1.10


C=C=C(CC)[SiH](C)ON → C=C=C(CC)O[SiH](C)N

Start (Å)
C 0.6 1.2 3.2
C 0.5 0.9 1.9
C 0.5 0.6 0.7
C 1.7 0.8 -0.2
C 2.1 -0.5 -0.9
Si -1.2 0.0 0.0
C -1.3 -1.8 -0.0
O -1.2 0.7 -1.5
N -2.5 0.4 -2.1
H 0.3 2.1 3.6
H 0.8 0.4 4.0
H 1.4 1.5 -1.0
H 2.5 1.2 0.3
H 2.3 -1.3 -0.1
H 1.3 -0.9 -1.5
H 3.0 -0.4 -1.5
H -2.2 0.6 0.9
H -0.5 -2.3 -0.6
H -1.3 -2.2 1.0
H -2.3 -2.1 -0.4
H -2.3 -0.1 -2.9
H -2.9 1.3 -2.3

Saddle point (Å), 49.3 kcal/mol above the start
C 0.1 1.5 3.0
C 0.3 1.2 1.7
C 0.6 0.8 0.5
C 1.9 0.7 -0.2
C 2.1 -0.7 -0.9
Si -1.3 0.0 -0.2
C -1.0 -1.8 -0.1
O -0.8 1.0 -1.3
N -2.6 0.1 -1.6
H -0.0 2.6 3.2
H -0.1 0.8 3.7
H 1.9 1.5 -0.9
H 2.7 0.8 0.5
H 2.0 -1.5 -0.2
H 1.3 -0.8 -1.7
H 3.1 -0.7 -1.4
H -2.2 0.5 0.9
H -0.5 -2.2 -1.0
H -0.4 -2.1 0.7
H -2.0 -2.3 -0.0
H -2.5 -0.4 -2.5
H -3.2 0.9 -1.7

Product (Å), -53.6 kcal/mol from the start
C 0.5 0.6 2.8
C 0.6 0.7 1.5
C 0.7 0.8 0.2
C 2.0 1.1 -0.5
C 2.5 -0.0 -1.4
Si -1.8 -0.0 -0.2
C -1.7 -1.7 0.6
O -0.3 0.5 -0.6
N -2.9 -0.1 -1.6
H 0.2 1.5 3.4
H 0.7 -0.3 3.4
H 1.8 2.0 -1.1
H 2.7 1.4 0.3
H 2.7 -0.9 -0.8
H 1.7 -0.3 -2.1
H 3.4 0.3 -1.9
H -2.4 1.0 0.7
H -1.3 -2.4 -0.2
H -1.0 -1.7 1.4
H -2.7 -2.1 0.9
H -2.7 -0.9 -2.3
H -3.2 0.7 -2.0

Changing bonds at start, saddle and product (Å; atoms numbered as listed): C3–Si6 1.86, 2.11, 2.70; O8–N9 1.45, 2.01, 2.75; C3–O8 2.76, 2.30, 1.37; Si6–N9 2.51, 1.91, 1.70